Calculated reactions, lowest barriers found (gas phase, no zero-point energy; relative to separate molecules; ±0.8 kcal/mol)

C#C/C(P)=C\C.C/C=N/C(N)F
* C[C@H]1C=C=C(P)[C@H](C)N1[C@@H](N)F, Ea = 36 kcal/mol   ΔE = -2 kcal/mol  ([4+2] cycloaddition)